Isomers, calculated energies in kcal/mol (gas phase, no zero-point energy; best shapes found; machine-learned potential, ±0.5 kcal/mol)

CC(=S)C1(C)[BH2-][S+]1C  0.0
C=C(S)C1(C)[BH2-][S+]1C  3.4
C=[S+][BH2-]/C(C)=C(/C)S  18.5

C[C@]1(Cl)C[C@@H](N)S1  0.0
CC(S)(Cl)CC=N  3.8
C=C(Cl)CC(N)S  6.5